Calculated reaction path (electronic energies, gas phase; machine-learned potential, ±0.6 kcal/mol)

CC(=O)COC(=O)OCCC#N → C=CC#N.CC(=O)COC(=O)O

Reactant (Å):
C 1.809 -2.034 0.317
O 0.563 -1.428 -0.038
C 0.227 -0.373 0.706
O 0.856 0.070 1.630
O -0.923 0.105 0.243
C -1.380 1.285 0.912
C 2.994 -1.204 -0.155
C 2.971 -0.988 -1.601
N 2.945 -0.827 -2.745
C -2.624 1.814 0.225
C -3.026 1.233 -1.098
O -3.228 2.707 0.772
H 1.861 -2.163 1.395
H 1.791 -3.000 -0.176
H -1.605 1.072 1.955
H -0.606 2.053 0.880
H 3.001 -0.242 0.353
H 3.915 -1.725 0.105
H -2.209 1.336 -1.813
H -3.215 0.166 -0.994
H -3.912 1.746 -1.455

Transition state (Å), 47.3 kcal/mol above it:
C 1.931 -2.287 -0.145
O 0.272 -1.703 0.273
C 0.137 -0.496 0.589
O 1.087 0.333 0.750
O -1.112 -0.094 0.753
C -1.350 1.272 1.129
C 2.894 -1.249 -0.189
C 3.261 -0.728 -1.471
N 3.520 -0.282 -2.509
C -2.578 1.794 0.405
C -2.914 1.198 -0.930
O -3.201 2.697 0.913
H 1.965 -2.972 0.689
H 1.571 -2.715 -1.068
H -1.513 1.323 2.202
H -0.496 1.892 0.861
H 2.018 -0.248 0.373
H 3.673 -1.263 0.560
H -2.046 1.243 -1.588
H -3.170 0.146 -0.815
H -3.744 1.744 -1.366

Product (Å), at 10.2 kcal/mol:
C 2.637 -3.550 2.084
O 0.275 -1.138 -1.081
C 0.060 -0.006 -0.748
O 0.933 0.827 -0.183
O -1.145 0.562 -0.916
C -1.336 1.900 -0.454
C 3.602 -2.632 1.972
C 3.452 -1.517 1.092
N 3.309 -0.609 0.388
C -2.696 2.408 -0.894
C -3.532 1.553 -1.801
O -3.070 3.479 -0.476
H 2.738 -4.367 2.781
H 1.741 -3.500 1.481
H -1.298 1.921 0.633
H -0.565 2.560 -0.845
H 1.798 0.368 -0.144
H 4.505 -2.665 2.568
H -2.954 1.248 -2.672
H -3.834 0.642 -1.286
H -4.413 2.121 -2.078

Changing bonds at start, saddle and product (Å; atoms numbered as listed): C1–O2 1.43, 1.81, 4.63; C7–H17 1.09, 1.44, 4.09; O4–H17 2.51, 1.16, 0.98


C=C/C([BH2-]Br)=[O+]/COC → C=CC(BBr)OCOC ([1,2] hydrogen shift)

Reactant (Å):
B 2.071 0.231 -0.666
C 0.831 -0.648 -0.257
Br 3.759 -0.851 -0.859
C 0.889 -2.037 0.188
C -0.206 -2.792 0.337
O -0.365 -0.159 -0.230
C -0.591 1.220 -0.678
O -1.896 1.515 -0.440
C -2.176 1.749 0.936
H 1.833 0.842 -1.676
H 2.167 1.009 0.264
H 1.883 -2.432 0.335
H -0.127 -3.827 0.638
H -1.193 -2.395 0.141
H -0.402 1.249 -1.745
H 0.111 1.849 -0.127
H -2.037 0.840 1.522
H -1.530 2.538 1.325
H -3.213 2.063 0.994

Transition state (Å), 1.8 kcal/mol above it:
B 2.171 0.131 -0.727
C 0.939 -0.602 -0.194
Br 3.731 -0.947 -1.284
C 1.014 -1.951 0.378
C -0.075 -2.638 0.738
O -0.233 -0.039 -0.011
C -0.522 1.207 -0.695
O -1.879 1.346 -0.753
C -2.470 1.699 0.490
H 2.072 1.196 -1.241
H 2.186 0.269 0.549
H 2.001 -2.384 0.424
H 0.011 -3.649 1.106
H -1.062 -2.207 0.656
H -0.131 1.146 -1.705
H -0.040 2.006 -0.127
H -2.308 0.922 1.236
H -2.060 2.644 0.851
H -3.533 1.810 0.306

Product (Å), at -12.4 kcal/mol:
B 1.776 -0.368 -1.380
C 1.023 -0.398 -0.001
Br 3.676 -0.466 -1.417
C 1.020 -1.881 0.269
C -0.035 -2.666 0.046
O -0.314 0.061 -0.078
C -0.378 1.447 -0.338
O -1.688 1.863 -0.275
C -2.209 1.815 1.045
H 1.196 -0.362 -2.413
H 1.567 0.111 0.804
H 1.957 -2.293 0.620
H 0.015 -3.727 0.241
H -0.966 -2.251 -0.312
H -0.020 1.664 -1.347
H 0.244 1.976 0.402
H -2.211 0.796 1.428
H -1.618 2.451 1.710
H -3.224 2.192 0.996

Changing bonds at start, saddle and product (Å; atoms numbered as listed): B1–H11 1.22, 1.28, 2.25; C2–H11 2.19, 1.69, 1.10


CC1=CB(N(C)O)CS1 → CC1=C[B-]2(CS1)O[NH+]2C

Reactant (Å):
C 1.172 1.892 2.620
C 0.534 0.945 1.655
C 0.719 0.898 0.318
B -0.104 -0.216 -0.337
N -0.157 -0.532 -1.695
C -0.854 -1.603 -2.355
O 0.680 0.162 -2.595
C -0.956 -1.012 0.748
S -0.570 -0.234 2.340
H 1.832 2.578 2.097
H 0.414 2.467 3.153
H 1.750 1.346 3.366
H 1.399 1.595 -0.154
H -1.439 -2.143 -1.615
H -1.527 -1.218 -3.123
H -0.147 -2.288 -2.824
H 0.133 0.875 -2.940
H -0.690 -2.069 0.804
H -2.031 -0.945 0.583

Transition state (Å), 56.1 kcal/mol above it:
C 1.298 1.817 2.594
C 0.594 0.917 1.631
C 0.707 0.930 0.276
B -0.171 -0.115 -0.362
N -0.361 -0.320 -1.791
C -0.856 -1.562 -2.359
O 0.748 0.243 -2.692
C -0.956 -0.964 0.716
S -0.491 -0.266 2.316
H 2.037 2.420 2.075
H 0.581 2.480 3.080
H 1.791 1.240 3.376
H 1.373 1.625 -0.216
H -1.683 -1.937 -1.758
H -1.186 -1.384 -3.377
H -0.044 -2.287 -2.375
H -0.511 0.588 -2.393
H -0.674 -2.019 0.698
H -2.040 -0.910 0.604

Product (Å), at 2.7 kcal/mol:
C 1.366 1.844 2.489
C 0.871 0.834 1.504
C 0.925 0.900 0.162
B 0.291 -0.342 -0.533
N -0.651 -0.136 -1.811
C -1.733 -0.992 -2.259
O 0.635 -0.784 -1.889
C -0.164 -1.405 0.584
S 0.130 -0.612 2.189
H 1.781 2.706 1.972
H 0.555 2.178 3.137
H 2.136 1.412 3.129
H 1.389 1.763 -0.305
H -2.668 -0.445 -2.154
H -1.580 -1.283 -3.296
H -1.755 -1.877 -1.632
H -0.592 0.743 -2.310
H 0.435 -2.313 0.528
H -1.214 -1.693 0.536

Changing bonds at start, saddle and product (Å; atoms numbered as listed): O7–H17 0.96, 1.34, 2.00; B4–O7 2.42, 2.53, 1.47; N5–H17 1.90, 1.10, 1.01